Calculated reactions and barriers (gas phase, electronic energies; ±2 kcal/mol)

reactant: C1=[CH:3]C[CH:2](N=[S:1])[O:4]1
product: C([CH:3]1C[CH:2]=N[S:1]1)=[O:4]
bonds: broken C2–O4; formed S1–C3
reaction energy: -35.2 kcal/mol
barrier: 15.3 kcal/mol

reactant: C1=[CH:4]OC([N:2]=[S:1])[CH2:3]1
product: C1=[CH:3][C@H]2O[C@@H:4]1[S:1][NH:2]2
bonds: broken C3–H5; formed S1–C4, N2–H5
reaction energy: -14.6 kcal/mol
barrier: 33.5 kcal/mol

reactant: S=[N:1]C1OC=C[CH2:2]1
product: [S-][NH:1]C1[O+]=CC=[CH:2]1
bonds: broken C2–H3; formed N1–H3
reaction energy: 10.7 kcal/mol
barrier: 40.8 kcal/mol

reactant: C1=CO[CH:2](N=[S:1])C1
product: C1=CO/[C:2](=N/[SH:1])C1
bonds: broken C2–H3; formed S1–H3
reaction energy: -24.5 kcal/mol
barrier: 50.9 kcal/mol